[4+2] cycloaddition, calculated (gas phase, electronic energies; relative to separate molecules; closed-shell steps only; ±0.8 kcal/mol)

(reaction energy; kcal/mol)
FC1=NCC=C1.O=C=C/C=C/Cl → O=C1C=C[C@@H](Cl)[C@H]2CN=C(F)[C@@H]12: -43.3
C=NC=C=NS.O=C=C1SC1F → O=C1/C(=N\S)C=NC[C@@]12S[C@@H]2F: -78.8
Clc1nc[nH]n1.S=C1CCC=N1 → ClC1=NN[C@@H]2[C@@H]3CCC(=N3)SN12: 49.1
FC1=NCC=C1.O=C=C/C=C/Cl → O=C1C=C[C@@H](Cl)[C@H]2C(F)=NC[C@@H]12: -43.4
FC1=NCC=C1.O=C=C/C=C/Cl → O=C1C=C[C@@H](Cl)[C@@]2(F)C=CCN12: -52.0
O=C1CC=CS1.O=CC=C1CC1 → O=C1C[C@@H]2OC=CC3(CC3)[C@@H]2S1: -39.1